Calculated barriers (gas phase, no zero-point energy; relative to separate molecules; from a machine-learned potential, ±0.8 kcal/mol)

{
 "reactant": "CC1(Br)C=C1Cl.FC1=CNNC1",
 "reactions_kcal_mol": [
  {
   "product": "C[C@@]1(Br)[C@@H](Cl)[C@@H]1[C@]1(F)C=NNC1",
   "barrier": 24.2,
   "type": "addition"
  },
  {
   "product": "C[C@@]1(Br)[C@@H]([C@@H]2NNC=C2F)[C@@H]1Cl",
   "barrier": 28.1,
   "type": "addition"
  },
  {
   "product": "C[C@@]1(Br)[C@@H]([C@H]2NNC=C2F)[C@@H]1Cl",
   "barrier": 28.3,
   "type": "addition"
  }
 ]
}